Substituent effects on [R]CC(=O)C=C with hydroxide (hydrogen transfer between molecules), calculated (gas phase, electronic energies; relative to the pair in contact; products in contact; lowest routes found; ±1.5 kJ/mol)

R = fluoromethyl: C=CC(=O)CCF.[OH-] → C=C=C([O-])CCF.O

barrier, reaction energy (kJ/mol)
- propynyl  18  -13
- fluoro  26  -1
- fluoromethyl  34  +10
- methoxy  35  -2
- ethyl  35  +7